Calculated start, saddle point and product (gas phase, electronic energies; ±0.6 kcal/mol)

C[C@@H]1CC[C@](Cl)(OC#N)[C@H]1Cl → CC1CCC(Cl)=C1Cl.N=C=O (loss of isocyanic acid)

Start (Å)
C 0.47 -1.68 1.08
C -0.46 -0.49 0.92
C -1.38 -0.60 -0.32
C -1.30 0.75 -1.03
C 0.12 1.19 -0.73
Cl 0.50 2.84 -1.19
O 0.96 0.29 -1.50
C 2.23 0.39 -1.29
N 3.38 0.44 -1.11
C 0.32 0.84 0.75
Cl -0.35 2.12 1.79
H 1.08 -1.59 1.98
H 1.13 -1.78 0.22
H -0.11 -2.60 1.16
H -1.06 -0.39 1.82
H -2.40 -0.84 -0.04
H -1.02 -1.39 -0.97
H -1.97 1.48 -0.59
H -1.47 0.71 -2.10
H 1.37 0.76 1.00

Saddle point (Å), 30.8 kcal/mol above the start
C 0.31 -1.43 1.65
C -0.48 -0.36 0.91
C -0.99 -0.78 -0.48
C -1.30 0.54 -1.17
C -0.28 1.46 -0.60
Cl -0.27 3.11 -0.94
O 1.22 0.92 -2.27
C 2.02 0.35 -1.57
N 2.61 -0.16 -0.67
C 0.35 0.88 0.54
Cl 0.88 1.93 1.84
H 0.68 -1.04 2.60
H 1.16 -1.75 1.06
H -0.33 -2.29 1.86
H -1.32 -0.03 1.52
H -1.85 -1.44 -0.41
H -0.20 -1.31 -1.01
H -2.27 0.93 -0.84
H -1.30 0.52 -2.26
H 1.40 0.39 0.12

Product (Å), -17.6 kcal/mol from the start
C 0.21 -1.50 1.48
C -0.73 -0.42 1.00
C -1.31 -0.69 -0.40
C -1.44 0.68 -1.10
C -0.46 1.51 -0.34
Cl 0.05 3.06 -0.88
O 1.50 -0.07 -2.49
C 2.18 0.24 -1.59
N 2.99 0.48 -0.72
C -0.08 0.92 0.80
Cl 0.99 1.61 1.96
H 0.61 -1.28 2.47
H 1.05 -1.61 0.80
H -0.31 -2.46 1.54
H -1.54 -0.30 1.73
H -2.25 -1.23 -0.36
H -0.59 -1.29 -0.96
H -2.44 1.11 -1.01
H -1.19 0.63 -2.16
H 2.79 1.04 0.09

Changing bonds at start, saddle and product (Å; atoms numbered as listed): C5–O7 1.46, 2.31, 3.31; C10–H20 1.09, 1.23, 2.96; N9–H20 2.93, 1.55, 1.01


CBCC1(OF)CC1 → C=C.C=C=O.CBF

Start (Å)
C 1.18 0.22 2.02
B 1.58 -0.38 0.63
C 0.51 -1.06 -0.31
C -0.39 0.00 -0.90
O 0.29 0.96 -1.64
F 1.17 1.63 -0.65
C -1.71 -0.27 -1.56
C -1.65 0.46 -0.24
H 0.13 0.49 2.11
H 1.37 -0.56 2.76
H 1.80 1.07 2.31
H 2.74 -0.44 0.34
H 0.95 -1.64 -1.12
H -0.12 -1.73 0.28
H -1.95 0.31 -2.44
H -2.02 -1.30 -1.57
H -1.85 1.52 -0.26
H -1.96 -0.06 0.65

Saddle point (Å), 2.4 kcal/mol above the start
C 1.38 0.09 1.81
B 1.62 -0.26 0.28
C 0.43 -1.02 -0.52
C -0.48 0.10 -0.88
O 0.15 1.08 -1.54
F 1.37 1.39 -0.51
C -1.91 0.03 -1.47
C -1.68 0.50 -0.07
H 0.36 0.38 2.04
H 1.61 -0.80 2.39
H 2.05 0.87 2.17
H 2.74 -0.44 -0.10
H 0.79 -1.52 -1.42
H -0.08 -1.74 0.12
H -2.16 0.76 -2.23
H -2.23 -0.98 -1.66
H -1.80 1.56 0.10
H -1.95 -0.16 0.73

Product (Å), -90.4 kcal/mol from the start
C 1.22 0.39 1.78
B 2.33 0.40 0.68
C 0.84 -1.07 -1.34
C 0.44 0.07 -1.84
O 0.10 1.10 -2.26
F 2.49 1.48 -0.08
C -2.79 -0.30 -0.90
C -2.28 0.24 0.20
H 0.40 1.06 1.55
H 0.84 -0.61 1.97
H 1.68 0.73 2.71
H 3.15 -0.46 0.56
H 1.79 -1.47 -1.64
H 0.15 -1.64 -0.74
H -2.72 0.20 -1.86
H -3.31 -1.24 -0.88
H -1.76 1.19 0.17
H -2.36 -0.25 1.16

Changing bonds at start, saddle and product (Å; atoms numbered as listed): B2–C3 1.59, 1.62, 2.91; C4–C7 1.50, 1.55, 3.38; C4–C8 1.50, 1.50, 3.40; O5–F6 1.48, 1.63, 3.26; B2–F6 2.42, 1.84, 1.33


OC1CC1=S → C=C(S)C=O

Start (Å)
O -0.83 -1.27 0.81
C 0.22 -0.42 0.47
C 0.35 -0.03 -1.00
C -0.10 0.94 0.01
S -0.72 2.37 0.37
H -1.28 -0.90 1.57
H 1.15 -0.56 1.01
H 1.34 0.06 -1.41
H -0.41 -0.40 -1.68

Saddle point (Å), 5.8 kcal/mol above the start
O -0.67 -1.09 1.34
C 0.27 -0.47 0.61
C 0.36 0.12 -1.14
C 0.02 0.81 0.05
S -1.12 1.92 0.46
H -1.39 -0.45 1.46
H 1.24 -0.93 0.65
H 1.36 -0.23 -1.33
H -0.34 0.11 -1.97

Product (Å), -32.7 kcal/mol from the start
O -0.19 -0.87 1.99
C 0.28 -0.76 0.88
C 0.43 0.21 -1.33
C -0.19 0.21 -0.14
S -1.51 1.26 0.29
H -1.63 0.74 1.52
H 1.11 -1.40 0.54
H 1.24 -0.48 -1.50
H 0.16 0.89 -2.12

Changing bonds at start, saddle and product (Å; atoms numbered as listed): O1–H6 0.96, 0.97, 2.21; C2–C3 1.52, 1.85, 2.42; S5–H6 3.53, 2.58, 1.34